Isomers, calculated energies in kcal/mol (gas phase, no zero-point energy; best shapes found; from a machine-learned potential, ±0.6 kcal/mol)

C=C1OC(Cl)OBN1C < BN(C)C(=O)CC(=O)Cl < C=C(O)N(C)BC(=O)Cl < BN(C)C(=C)OC(=O)Cl < C=C=[N+](C)[BH2-]OC(=O)Cl
0, 16, 27, 36, 37

---

CN/N=C/N(C)N ≈ CNN(C)/C=N/N < CN/N=[C-]/N(C)[NH3+]
0, 0, 64

---

CN[C@@H](C)C[C@H](C)C=N < CNC(C)C/C(C)=C/N < C[C@@H]1C[C@@](C)(CN)N1C
0, 1, 8

---

CC(=O)NC/C=C/F < CC1(O)NCC=C1F < C[C@@]12NCC[C@]1(F)O2 < CC(=O)/C(F)=C\CN < C[C@@]1(O)N2CC[C@@]21F
0, 9, 11, 12, 37

---

F[C@]12CC[C@H](CC1)S2 < FC1=CCC(S)CC1 < CC/C(F)=C\CC=S < C=CC(F)CCC=S < F[C@]12CC[C@@]1(S)CC2
0, 8, 29, 31, 35

---

C=C(C)C(C#N)C(=O)F < C=C(C)/C(C#N)=C(/O)F < C=C(C)C(=C=N)C(=O)F < N#CC(=C1CC1)C(O)F
0, 11, 13, 32